Easiest reactions found, calculated (electronic energies, gas phase; products apart)

product, barrier, reaction energy (kJ/mol)

C=C(O)/C(=C/C)CS
C/C=C1\CSC1(C)O	171 ± 9	-13 ± 2
CC1CC(O)=C1CS	178 ± 2	25 ± 2  (ring closure (ring of 4))
C=C(O)C1(CC)CS1	228 ± 9	-6 ± 2
C=CC(=C)C(=C)O.S	232 ± 3	92 ± 2  (loss of hydrogen sulfide)
C=C/C(CS)=C(\C)O	307 ± 2	-9 ± 2  ([1,5] hydrogen shift)
C=C(O)/C=C/C.C=S	349 ± 2	110 ± 2